Computed reactions and their energies (gas phase, no zero-point energy; reactants and products apart; closed-shell steps only; from a machine-learned potential, ±0.8 kcal/mol)

C(=[CH2:1])[CH:2](c1ccco1)[O:3]C=[NH:4] → C(=[O:3])[NH:4][CH2:1]/C=[CH:2]\c1ccco1 ([3,3] sigmatropic shift): broken C2–O3; formed C1–N4; ΔE -21.0 kcal/mol

C=C[CH:1](c1occ[cH:4]1)[O:2]C=[NH:3] → C=C/[CH:1]=C1\OC=C[CH:4]1[NH:3]C=[O:2] ([3,3] sigmatropic shift): broken C1–O2; formed N3–C4; ΔE -6.4 kcal/mol

C=CC(c1ccco1)[O:1][CH:2]=[NH:3] → C=CC(c1ccco1)[OH:1].[CH:2]#[N:3] (loss of hydrogen cyanide): broken O1–C2, N3–H4; formed O1–H4; ΔE 11.8 kcal/mol

C=CC(OC=[NH:1])[c:2]1occ[cH:3]1 → C=C[C@H]1OC=[N:1][C@@:2]12OC=C[CH2:3]2 (rearrangement): broken N1–H4; formed N1–C2, C3–H4; ΔE -2.1 kcal/mol

C=CC(OC=N)c1c[cH:1][cH:2][o:3]1 → C=CC(OC=N)C(C=[C:1]=[CH2:2])=[O:3] (rearrangement): broken C1–H4, C2–O3; formed C2–H4; ΔE 24.7 kcal/mol

Fc1ccc([CH:2](C=[CH2:1])[O:3]C=[NH:4])cc1 → Fc1ccc(/[CH:2]=C/[CH2:1][NH:4]C=[O:3])cc1 ([3,3] sigmatropic shift): broken C2–O3; formed C1–N4; ΔE -18.5 kcal/mol

N=[CH:4][O:3][CH:2](C=[CH2:1])c1ccc(F)cc1 → Fc1ccc(/[CH:2]=C/[CH3:1])cc1.N=[C:4]=[O:3] (loss of isocyanic acid): broken C2–O3, C4–H5; formed C1–H5; ΔE -12.8 kcal/mol

Fc1ccc(C(OC=[NH:3])[CH:2]=[CH2:1])cc1 → Fc1ccc([C@H]2OC=[N:3][C@H:2]2[CH3:1])cc1 (rearrangement): broken N3–H4; formed C1–H4, C2–N3; ΔE -16.6 kcal/mol

C=C[CH:1](OC=N)[c:2]1ccc(F)c[cH:3]1 → C=C[C@@:1]1(OC=N)[C@H:2]2C=CC(F)=C[C@@H:3]12 (rearrangement): broken C1–H4; formed C1–C3, C2–H4; ΔE 37.3 kcal/mol

CO[C:2](=O)[O:1]CCF.C[NH:3]C → CO[C:2](=O)[N:3](C)C.FCC[OH:1] (exchange): broken O1–C2, N3–H4; formed O1–H4, C2–N3; ΔE -6.7 kcal/mol

CN[CH3:3].CO[C:2](=O)[O:1]CCF → CN[CH2:3][C:2](=O)OC.FCC[OH:1] (exchange): broken O1–C2, C3–H4; formed O1–H4, C2–C3; ΔE 2.5 kcal/mol

C[NH:4][CH3:3].C[O:2][C:1](=O)OCCF → C[NH:4][C:1](=O)OCCF.C[O:2][CH3:3] (exchange): broken C1–O2, C3–N4; formed C1–N4, O2–C3; ΔE -1.8 kcal/mol

CO[C:2](C(=O)CC[NH2:3])=[CH2:1] → CO[C:2]1([CH3:1])C(=O)CC[NH:3]1 (rearrangement): broken N3–H4; formed C1–H4, C2–N3; ΔE -12.8 kcal/mol

C=C(OC)C(=[O:1])[CH2:2]CN → C=C(OC)/C([OH:1])=[CH:2]/CN ([1,3] hydrogen shift): broken C2–H3; formed O1–H3; ΔE 5.5 kcal/mol

CO[C:2](C(=O)[CH2:3]CN)=[CH2:1] → CO[C@H:2]1C(=O)[C@H:3](CN)[CH2:1]1 (rearrangement): broken C3–H4; formed C1–C3, C2–H4; ΔE 10.6 kcal/mol

CO/[CH:4]=C/C=[CH2:3].COCO[C:1](OC)=[O:2] → COCO[C@:1]1(OC)[O:2][C@H:4](OC)C=C[CH2:3]1 ([4+2] cycloaddition): formed C1–C3, O2–C4; ΔE -4.9 kcal/mol

CO/[CH:3]=C/C=[CH2:2].COC(=O)O[CH2:1]OC → COC(=O)O[C@@H:1](OC)[C@@H:3](/C=C\[CH3:2])OC (addition): broken C1–H4; formed C1–C3, H4–C2; ΔE -19.4 kcal/mol

COC(=O)OC[CH:1]=[CH2:2].C[N+](=[CH2:3])[O-:4] → COC(=O)OC[CH:1]1[CH2:2][O:4]N(C)[CH2:3]1 ([3+2] cycloaddition): formed C1–C3, C2–O4; ΔE -32.6 kcal/mol

C=CCOC(=O)O[CH3:1].C[N+](=[CH2:2])[O-:3] → C=CCOC(=O)O[CH2:1][CH2:2]N(C)[OH:3] (addition): broken C1–H4; formed C1–C2, H4–O3; ΔE -21.9 kcal/mol

C=C(S)C/[N:1]=C/[OH:2] → C=C(S)C[NH:1]C=[O:2] ([1,3] hydrogen shift): broken O2–H3; formed N1–H3; ΔE -12.4 kcal/mol

O/[CH:4]=[N:3]/C[C:2](S)=[CH2:1] → O[C@@H:4]1[CH2:1][C@:2]2(S)C[N:3]21 (rearrangement): formed C1–C4, C2–N3; ΔE 26.2 kcal/mol

CO[C:1](OC[N+](=O)[O-])=[O:2].C[BH2:3] → CO[CH:1](OC[N+](=O)[O-])[O:2][BH:3]C (addition): broken B3–H4; formed C1–H4, O2–B3; ΔE -35.3 kcal/mol

COC(O[CH2:1][N+:3]([O-])=[O:4])=[O:2].C[BH2:5] → C/[O+]=C(/O[CH2:1][O:4][N:3]=O)[O:2][BH2-:5]C (two become one): broken C1–N3; formed C1–O4, O2–B5; ΔE -9.3 kcal/mol